Isomers, calculated energies in kcal/mol (gas phase, no zero-point energy; best shapes found; ±0.6 kcal/mol)

isomer,energy
CSC(=O)N[SiH3],0.0
CSC(=N)O[SiH3],8.5
CS[C]N[SiH2]O,13.1

---

isomer,energy
C=CCCCS(=O)(=O)C=C,0.0
O=S12=CCC(CCC1)CO2,19.1
C=CC1CC=S(=O)(O)CC1,24.0
C=CS1(=O)=CCCC(C)O1,36.0
C=CS1(=O)=CCCCCO1,41.1
C=CCCC=S(=O)(O)C=C,49.8
C=C=S(=O)(O)CCCC=C,58.6

---

isomer,energy
C=CS(=O)(=O)CCBr,0.0
C[C@H]1[C@@H](CBr)S1(=O)=O,12.4
C=CS(=O)(O)=CCBr,41.1
C=C=S(=O)(O)CCBr,58.1

---

isomer,energy
O=CC1CCN(CBr)C1,0.0
O=CC(Br)N1CCCC1,4.4
O[C@H]1[C@H]2CCN(C2)[C@H]1Br,5.3